Lowest calculated barriers found (electronic energies, gas phase; reactants and products apart; closed-shell steps only; from a machine-learned potential)

Reactant: NC1N=CCCO1
Product: C=C/N=C/N.C=O
Barrier: 40 ± 1 kcal/mol
Reaction energy: 26 ± 1 kcal/mol

Reactant: NC1N=CCCO1
Product: C1=CN=COC1.N
Barrier: 46 ± 1 kcal/mol
Reaction energy: 14 ± 1 kcal/mol

Reactant: NC1N=CCCO1
Product: C=C/N=C\N.C=O
Barrier: 49 ± 1 kcal/mol
Reaction energy: 29 ± 1 kcal/mol

Reactant: NC1N=CCCO1
Product: N=C/N=C\CCO
Barrier: 53 ± 1 kcal/mol
Reaction energy: 13 ± 1 kcal/mol

Reactant: NC1N=CCCO1
Product: N=CCCOC=N
Barrier: 59 ± 1 kcal/mol
Reaction energy: 7 ± 1 kcal/mol

Reactant: NC1N=CCCO1
Product: N/C=N/CCC=O
Barrier: 61 ± 1 kcal/mol
Reaction energy: -1 ± 1 kcal/mol

Reactant: NC1N=CCCO1
Product: NC1CCOC=N1
Barrier: 61 ± 1 kcal/mol
Reaction energy: -4 ± 1 kcal/mol

Reactant: NC1N=CCCO1
Product: N/C=N/C=C\CO
Barrier: 69 ± 1 kcal/mol
Reaction energy: 6 ± 1 kcal/mol

* * *

Reactant: C=COC(=C)C1COC1
Product: C#CC1COC1.CC=O
Barrier: 60 ± 1 kcal/mol
Reaction energy: 22 ± 1 kcal/mol

Reactant: C=COC(=C)C1COC1
Product: C#C.CC(=O)C1COC1
Barrier: 62 ± 1 kcal/mol
Reaction energy: 20 ± 1 kcal/mol

Reactant: C=COC(=C)C1COC1
Product: C=C=C1COC1.CC=O
Barrier: 64 ± 1 kcal/mol
Reaction energy: 23 ± 1 kcal/mol

Reactant: C=COC(=C)C1COC1
Product: C=COC(=C)C=C.C=O
Barrier: 68 ± 1 kcal/mol
Reaction energy: 7 ± 1 kcal/mol

Reactant: C=COC(=C)C1COC1
Product: C=COC(=C)C(=C)CO
Barrier: 84 ± 1 kcal/mol
Reaction energy: -13 ± 1 kcal/mol

* * *

Reactant: CCC1(CS)OC=CS1
Product: CC/C(CS)=[S+]/C=C\[O-]
Barrier: 33 ± 1 kcal/mol
Reaction energy: 28 ± 1 kcal/mol

Reactant: CCC1(CS)OC=CS1
Product: CC[C@]12CS[C@H](CS1)O2
Barrier: 47 ± 1 kcal/mol
Reaction energy: -15 ± 1 kcal/mol

Reactant: CCC1(CS)OC=CS1
Product: CC[C@]12CS[C@H](CO1)S2
Barrier: 49 ± 2 kcal/mol
Reaction energy: -11 ± 1 kcal/mol

Reactant: CCC1(CS)OC=CS1
Product: CC/C(=C\S)OCC=S
Barrier: 64 ± 2 kcal/mol
Reaction energy: 22 ± 1 kcal/mol

Reactant: CCC1(CS)OC=CS1
Product: CC/C(=C\S)SCC=O
Barrier: 67 ± 1 kcal/mol
Reaction energy: 5 ± 1 kcal/mol

Reactant: CCC1(CS)OC=CS1
Product: C/C=C(\CS)SCC=O
Barrier: 68 ± 1 kcal/mol
Reaction energy: 6 ± 1 kcal/mol

* * *

Reactant: COC#CC(N)CC=O
Product: C=COC(=C=CN)OC
Barrier: 40 ± 1 kcal/mol
Reaction energy: 2 ± 1 kcal/mol

Reactant: COC#CC(N)CC=O
Product: C=CO.COC#CC=N
Barrier: 42 ± 1 kcal/mol
Reaction energy: 26 ± 1 kcal/mol

Reactant: COC#CC(N)CC=O
Product: COC#C[C@H]1C[C@H](O)N1
Barrier: 52 ± 1 kcal/mol
Reaction energy: 11 ± 1 kcal/mol

Reactant: COC#CC(N)CC=O
Product: COC#C/C=C/C=O.N
Barrier: 56 ± 1 kcal/mol
Reaction energy: 8 ± 1 kcal/mol

Reactant: COC#CC(N)CC=O
Product: C=C=O.COC=C=CN
Barrier: 60 ± 1 kcal/mol
Reaction energy: 10 ± 1 kcal/mol

Reactant: COC#CC(N)CC=O
Product: COC#CC(N)/C=C/O
Barrier: 71 ± 1 kcal/mol
Reaction energy: 10 ± 1 kcal/mol

Reactant: COC#CC(N)CC=O
Product: COC1=CC(N)C=CO1
Barrier: 72 ± 1 kcal/mol
Reaction energy: -35 ± 1 kcal/mol

Reactant: COC#CC(N)CC=O
Product: C#COC.N=CCC=O
Barrier: 75 ± 1 kcal/mol
Reaction energy: 22 ± 1 kcal/mol

Reactant: COC#CC(N)CC=O
Product: COC1=C=C(N)CC1O
Barrier: 79 ± 1 kcal/mol
Reaction energy: -8 ± 1 kcal/mol

* * *

Reactant: CN1C[C@H]2CO[C@]1(Cl)O2
Product: C=COC(=O)Cl.C=NC
Barrier: 70 ± 2 kcal/mol
Reaction energy: 15 ± 1 kcal/mol

Reactant: CN1C[C@H]2CO[C@]1(Cl)O2
Product: CN1C=CCOC1(O)Cl
Barrier: 71 ± 1 kcal/mol
Reaction energy: -11 ± 1 kcal/mol

Reactant: CN1C[C@H]2CO[C@]1(Cl)O2
Product: CN(CC=O)C1(Cl)CO1
Barrier: 79 ± 2 kcal/mol
Reaction energy: 20 ± 1 kcal/mol

Reactant: CN1C[C@H]2CO[C@]1(Cl)O2
Product: C[NH+]1CC(C=O)O[C-]1Cl
Barrier: 103 ± 2 kcal/mol
Reaction energy: 44 ± 1 kcal/mol

* * *

Reactant: BrC1=CCN1.CPC1(N)CO1
Product: CPC(N)([O-])C[NH+]1CC=C1Br
Barrier: 48 ± 1 kcal/mol
Reaction energy: 8 ± 1 kcal/mol

* * *

Reactant: C#CC(N=O)(OC)OC
Product: COC(=C=CN=O)OC
Barrier: 27 ± 1 kcal/mol
Reaction energy: -5 ± 1 kcal/mol

Reactant: C#CC(N=O)(OC)OC
Product: C#C/C(=N\O)OC.C=O
Barrier: 40 ± 1 kcal/mol
Reaction energy: -9 ± 1 kcal/mol

Reactant: C#CC(N=O)(OC)OC
Product: C=C=C(N=O)OC.C=O
Barrier: 53 ± 1 kcal/mol
Reaction energy: 11 ± 1 kcal/mol

Reactant: C#CC(N=O)(OC)OC
Product: COC=C=C(N=O)OC
Barrier: 64 ± 1 kcal/mol
Reaction energy: -1 ± 1 kcal/mol

* * *

Reactant: C=C=NC(=O)[OH+][BH2-]C(=O)OCS
Product: C=C=NC(=O)O[BH2-]C#[O+].OCS
Barrier: 14 ± 1 kcal/mol
Reaction energy: -8 ± 1 kcal/mol

* * *

Reactant: COC(O)(C=S)OCON
Product: C=O.NOCO/C(O)=C/S
Barrier: 41 ± 1 kcal/mol
Reaction energy: 18 ± 1 kcal/mol

Reactant: COC(O)(C=S)OCON
Product: COC(=O)C=S.NOCO
Barrier: 43 ± 1 kcal/mol
Reaction energy: -1 ± 1 kcal/mol

Reactant: COC(O)(C=S)OCON
Product: CO.NOCOC(=O)C=S
Barrier: 45 ± 1 kcal/mol
Reaction energy: 5 ± 1 kcal/mol

Reactant: COC(O)(C=S)OCON
Product: COC1(O)CSNOCO1
Barrier: 51 ± 1 kcal/mol
Reaction energy: -10 ± 1 kcal/mol

Reactant: COC(O)(C=S)OCON
Product: CO.NOCOC(O)=C=S
Barrier: 71 ± 1 kcal/mol
Reaction energy: 40 ± 1 kcal/mol

* * *

Reactant: O=CN1CS1
Product: C1=NCSO1
Barrier: 37 ± 2 kcal/mol
Reaction energy: -9 ± 1 kcal/mol

Reactant: O=CN1CS1
Product: C=[S+]/N=C\[O-]
Barrier: 42 ± 1 kcal/mol
Reaction energy: 4 ± 1 kcal/mol

Reactant: O=CN1CS1
Product: [O-]/C=S1#[N+]C/1
Barrier: 46 ± 1 kcal/mol
Reaction energy: 44 ± 1 kcal/mol

Reactant: O=CN1CS1
Product: OC1N=CS1
Barrier: 66 ± 1 kcal/mol
Reaction energy: -7 ± 1 kcal/mol

* * *

Reactant: C=C1CC[C@H]2CN1[C@](C)(F)C2
Product: C=C(F)CC1CCC(C)=NC1
Barrier: 49 ± 1 kcal/mol
Reaction energy: 1 ± 1 kcal/mol

Reactant: C=C1CC[C@H]2CN1[C@](C)(F)C2
Product: C=C1CCC2CC(=C)N1C2.F
Barrier: 54 ± 1 kcal/mol
Reaction energy: 19 ± 1 kcal/mol

Reactant: C=C1CC[C@H]2CN1[C@](C)(F)C2
Product: C=C(F)CC1CCC(=C)NC1
Barrier: 85 ± 1 kcal/mol
Reaction energy: 8 ± 1 kcal/mol

* * *

Reactant: CCPC(=O)Br.CNC(F)CCl
Product: CCP[C@](O)(Br)N(C)[C@H](F)CCl
Barrier: 40 ± 1 kcal/mol
Reaction energy: 5 ± 1 kcal/mol